Calculated start, saddle point and product (gas phase, electronic energies; ±3 kJ/mol)

C[C@H]1CNO[C@]1(F)CCl → CC1CNO/C1=C/Cl.F (loss of hydrogen fluoride)

Reactant (Å):
C 0.89 -0.87 -1.35
C -0.04 0.09 -0.63
C -1.52 -0.33 -0.63
N -1.83 -0.73 0.74
O -1.00 0.16 1.51
C 0.23 0.21 0.88
F 0.99 -0.89 1.30
C 1.01 1.41 1.37
Cl 0.26 2.94 0.88
H 0.70 -0.83 -2.42
H 1.94 -0.61 -1.19
H 0.75 -1.89 -1.01
H 0.06 1.09 -1.06
H -2.17 0.50 -0.90
H -1.71 -1.17 -1.30
H -1.41 -1.65 0.91
H 1.05 1.38 2.46
H 2.01 1.37 0.96

Transition state (Å), 216 kJ/mol above it:
C 0.65 0.25 -1.63
C -0.42 0.39 -0.56
C -1.36 -0.80 -0.47
N -1.96 -0.66 0.87
O -0.88 -0.03 1.66
C 0.01 0.46 0.87
F 1.30 -1.44 0.71
C 1.23 0.91 1.47
Cl 2.02 2.27 0.68
H 0.16 0.09 -2.59
H 1.26 1.15 -1.70
H 1.28 -0.60 -1.38
H -1.00 1.31 -0.71
H -2.16 -0.75 -1.21
H -0.77 -1.71 -0.57
H -1.99 -1.56 1.33
H 1.16 1.06 2.54
H 1.68 -0.18 1.21

Product (Å), at 77 kJ/mol:
C 0.60 0.28 -1.60
C -0.48 0.47 -0.55
C -1.43 -0.72 -0.47
N -2.00 -0.57 0.87
O -0.82 -0.25 1.67
C -0.03 0.53 0.89
F 2.20 -1.63 0.86
C 0.97 1.20 1.48
Cl 2.05 2.24 0.63
H 0.13 0.04 -2.56
H 1.20 1.17 -1.73
H 1.26 -0.55 -1.34
H -1.06 1.38 -0.75
H -2.23 -0.67 -1.20
H -0.87 -1.65 -0.59
H -2.25 -1.48 1.25
H 1.11 1.17 2.55
H 1.85 -0.80 1.10

Changing bonds at start, saddle and product (Å; atoms numbered as listed): C6–F7 1.40, 2.30, 3.10; C8–H18 1.09, 1.22, 2.21; F7–H18 2.51, 1.40, 0.93


C[C@@H](N)[C@H](C)[C@@](C)(O)N=C=O → CC(=O)[C@@H](C)[C@@H](C)N.N#CO

Reactant (Å):
C -1.25 1.20 -1.34
C -0.61 1.43 0.02
N -1.67 1.32 1.04
C 0.56 0.49 0.39
C 1.76 0.78 -0.51
C 0.22 -1.01 0.44
C 1.37 -1.82 1.03
O -0.89 -1.26 1.25
N 0.00 -1.49 -0.93
C -0.73 -2.37 -1.31
O -1.42 -3.18 -1.81
H -1.83 0.28 -1.36
H -0.50 1.15 -2.13
H -1.92 2.03 -1.57
H -0.18 2.44 0.02
H -1.37 1.73 1.91
H -2.50 1.82 0.74
H 0.83 0.75 1.42
H 1.59 0.40 -1.52
H 1.94 1.85 -0.57
H 2.66 0.31 -0.12
H 1.02 -2.84 1.17
H 2.23 -1.83 0.36
H 1.66 -1.41 1.99
H -1.46 -0.47 1.23

Transition state (Å), 182 kJ/mol above it:
C -1.10 1.26 -1.45
C -0.75 1.32 0.03
N -1.93 0.98 0.82
C 0.46 0.48 0.49
C 1.70 0.75 -0.36
C 0.33 -0.97 0.86
C 1.55 -1.69 1.32
O -0.76 -1.58 1.06
N 0.44 -1.84 -1.72
C -0.71 -1.86 -1.48
O -1.88 -1.80 -1.06
H -1.62 0.34 -1.69
H -0.21 1.34 -2.07
H -1.75 2.10 -1.68
H -0.42 2.34 0.23
H -1.86 1.33 1.77
H -2.75 1.39 0.41
H 0.69 0.86 1.51
H 1.63 0.21 -1.30
H 1.77 1.82 -0.56
H 2.62 0.45 0.15
H 1.26 -2.56 1.89
H 2.08 -2.00 0.42
H 2.20 -1.04 1.90
H -1.50 -1.39 0.34

Product (Å), at 86 kJ/mol:
C -1.32 1.03 -0.77
C -0.35 1.35 0.35
N -1.08 1.44 1.61
C 0.79 0.33 0.53
C 1.74 0.28 -0.67
C 0.24 -1.05 0.85
C 0.29 -1.51 2.27
O -0.22 -1.78 -0.01
N 0.06 -0.42 -4.05
C -0.38 -1.20 -3.31
O -0.89 -2.07 -2.52
H -1.87 0.11 -0.56
H -0.82 0.94 -1.73
H -2.05 1.84 -0.86
H 0.15 2.30 0.09
H -0.52 1.90 2.32
H -1.92 1.98 1.49
H 1.36 0.66 1.41
H 1.25 -0.08 -1.57
H 2.12 1.28 -0.88
H 2.59 -0.37 -0.46
H -0.09 -2.52 2.35
H 1.32 -1.46 2.64
H -0.31 -0.82 2.87
H -0.60 -1.90 -1.58

Bond lengths, start to saddle to product (Å; atoms in order): C6–N9 1.48, 2.73, 4.94; O8–H25 0.98, 1.05, 1.62; O11–H25 4.07, 1.51, 0.99


CSC#C[Si](C)(N)F → CC(=C=S)[Si](C)(N)F ([1,3] shift of a group)

Reactant (Å):
C 1.48 2.36 2.70
S 2.03 0.67 2.39
C 0.99 0.26 1.14
C 0.24 -0.06 0.23
Si -0.89 -0.63 -1.08
C -1.16 -2.45 -1.06
N -0.24 -0.14 -2.57
F -2.29 0.06 -0.77
H 0.43 2.37 3.00
H 1.63 2.97 1.82
H 2.10 2.73 3.52
H -1.65 -2.75 -0.14
H -1.81 -2.74 -1.89
H -0.22 -2.99 -1.15
H -0.61 -0.46 -3.44
H 0.24 0.74 -2.67

Transition state (Å), 264 kJ/mol above it:
C 0.87 2.25 1.74
S 2.47 -0.03 2.73
C 1.46 -0.35 1.53
C 0.61 -0.29 0.62
Si -0.67 -0.44 -0.67
C -1.19 -2.18 -0.95
N -0.06 0.25 -2.09
F -1.94 0.34 -0.11
H 0.36 1.55 2.37
H 1.73 1.96 1.17
H 0.55 3.28 1.72
H -1.67 -2.59 -0.06
H -1.91 -2.23 -1.77
H -0.34 -2.81 -1.20
H -0.55 0.19 -2.96
H 0.55 1.04 -2.06

Product (Å), at -45 kJ/mol:
C 0.56 1.86 1.28
S 2.21 -1.61 2.02
C 1.31 -0.50 1.40
C 0.54 0.40 0.85
Si -0.60 -0.17 -0.49
C -0.84 -2.00 -0.55
N -0.00 0.43 -1.96
F -2.02 0.47 -0.15
H 0.25 1.96 2.32
H 1.55 2.29 1.18
H -0.13 2.45 0.68
H -1.27 -2.37 0.37
H -1.52 -2.26 -1.37
H 0.11 -2.51 -0.73
H -0.49 0.30 -2.83
H 0.61 1.22 -1.99

Changing bonds at start, saddle and product (Å; atoms numbered as listed): C1–S2 1.81, 2.95, 3.92; C1–C4 3.68, 2.79, 1.52